Lowest calculated barriers found (electronic energies, gas phase; reactants and products apart; ±0.7 kcal/mol)

Start: FC(F)=S.FC1(Cl)CCS1
→ ClC1=CCS1.FC(F)(F)S: Ea = 41 kcal/mol, reaction energy 1 kcal/mol
→ FC(F)(S)Cl.FC1=CCS1: Ea = 42 kcal/mol, reaction energy 14 kcal/mol
→ FC(F)(S)[C@H]1C[C@](F)(Cl)S1: Ea = 63 kcal/mol, reaction energy -21 kcal/mol
→ FC(F)(S)[C@H]1CS[C@@]1(F)Cl: Ea = 68 kcal/mol, reaction energy -17 kcal/mol